Substituent effects on [R][SiH2]Cl with hydroxyborane, calculated (electronic energies, gas phase; reactants and products apart; lowest routes found; from a machine-learned potential, ±1.8 kJ/mol)

R = ethynyl: BO.C#C[SiH2]Cl → BO[SiH2]C#C.Cl

R,barrier relative to R = H / kJ/mol,reaction energy / kJ/mol
cyclopropyl,-5,+11
ethynyl,+4,+7
silyl,-6,+14
trimethylsilyl,-4,+19
H,0,+25
(R = H: 97 kJ/mol)